Isomers by computed energy, kcal/mol (electronic energies, gas phase; best shapes found)

isomer,energy
CC#CCP=O,0.0
C=POC#CC,23.8 ± 2.0
CC1[C]OP=C1,26.1 ± 2.0
CC1=[C-][O+]=PC1,43.9 ± 2.0

---

isomer,energy
C=C(N)C(=N)OC(C)=O,0.0
CC(=O)NCC(N)=C=O,12.1 ± 0.6
CC(=O)OC1=NCC1N,18.4 ± 0.6
CC(=O)OC1=C(N)CN1,26.8 ± 0.6
CNC(=C=N)OC(C)=O,34.4 ± 0.7
CC1(O)NC2=C(NC2)O1,55.9 ± 0.6

---

isomer,energy
ClC12CCC=C1C=CCS2,0.0
Cl[C@]12CC[C@@H]3[C@H](C=CS1)[C@@H]32,13.9 ± 0.7
C/C=C\C1=C(Cl)SCC=C1,18.8 ± 0.7
Cl[C@]12CC[C@@H]3C1=C[C@@H]3CS2,58.9 ± 0.7

---

isomer,energy
CC1(B(O)O)OCCO1,0.0
CC1(O)OCCOB1O,0.6 ± 0.6
C=COC(C)(O)B(O)O,6.9 ± 0.6
C=C(OCCO)B(O)O,8.6 ± 0.6
CC1=[O+]CCO[B-]1(O)O,14.7 ± 0.6

---

isomer,energy
N=CCCC(=O)C(=O)ON,0.0
N#CCCC(=O)C(O)ON,0.3 ± 0.7
CCC(=O)C1ONC(=N)O1,2.4 ± 0.7
N=C1CCC(=O)C(ON)O1,2.8 ± 0.7
N=C1CC=C(O)C(ON)O1,9.0 ± 0.7
CCC(=O)C(ON)OC#N,21.9 ± 0.7

---

isomer,energy
CCC(=O)C(C)(CC)CCl,0.0
C/C=C(\C)C(O)(CC)CCl,12.0 ± 0.7
C/C=C(/CCl)C(C)(O)CC,14.6 ± 0.7
C=C(CC)C(O)(CC)CCl,14.7 ± 0.7
CC/C(=C/Cl)C(C)(O)CC,15.9 ± 0.7
CC[C@]1(CCl)O[C@]1(C)CC,21.3 ± 0.7
CCC(O)(CCl)C1(C)CC1,21.6 ± 0.7

---

isomer,energy
N[C@H](S)[C@@]1(Cl)CCCO1,0.0
N[C@H]1CCCO[C@]1(S)Cl,2.0 ± 0.6
C=CC[C@H](N)[C@@](O)(S)Cl,11.5 ± 0.7
NC(CCCO)C(=S)Cl,12.0 ± 0.7
NCCCCOC(=S)Cl,12.0 ± 0.7

---

isomer,energy
C=NC(C)O/C(C=O)=N/C,0.0
C=CN(C)N(C)C(=O)C=O,8.7 ± 0.7
CC1OC(=C=O)N(C)N1C,33.1 ± 0.7
C=CN(C)N(C)C(O)=C=O,42.3 ± 0.7

---

isomer,energy
CC(=O)C(P)(Br)OC=N,0.0
O=C1CNCOC1(P)Br,0.3 ± 0.6
CC1(Br)ONCOC1=P,36.6 ± 0.6
C=C1ONCOC1(P)Br,46.1 ± 0.6
C=NOC(=C)C(O)(P)Br,48.0 ± 0.6
C=C(ONCO)C(=P)Br,52.9 ± 0.6

---

isomer,energy
CC[C@]1(N)C(F)=CC[C@H]1C,0.0
C=CC(N)(CC)/C(F)=C\C,20.4 ± 0.7
C/C=C(/F)[C@]1(CC)N[C@H]1C,23.5 ± 0.7